Loss of dimethylamine, calculated barrier and reaction energy (gas phase, no zero-point energy; products apart; closed-shell steps only; ±0.6 kcal/mol)

(barrier, reaction energy; kcal/mol)
C[C@H](F)C#C[C@@](N)(O)N(C)C → CC(F)C#CC(=N)O.CNC: 51, 10
CNCC(O)C(=O)CN → CNC.NCC(=O)C=O: 96, 23
CC(F)N(C)C → C=CF.CNC: 72, 31
COCCCN(C)C → C=CCOC.CNC: 65, 21